Computed reactions, easiest found (gas phase, electronic energies; reactants and products apart; closed-shell steps only; machine-learned potential)

Reactant: CCC(N)(S)/C=C(\C)O
Product: CCC([NH3+])([S-])/C=C(\C)O
Reaction energy: 18.8 ± 0.6 kcal/mol
Barrier: 30.1 ± 0.6 kcal/mol

Reactant: CCC(N)(S)/C=C(\C)O
Product: CCC(=N)/C=C(\C)O.S
Reaction energy: 8.6 ± 0.6 kcal/mol
Barrier: 34.4 ± 0.6 kcal/mol

Reactant: CCC(N)(S)/C=C(\C)O
Product: CC/C(S)=C/C(C)=O.N
Reaction energy: -4.5 ± 0.6 kcal/mol
Barrier: 55.1 ± 0.6 kcal/mol

Reactant: C#C/C=C\OCC=C
Product: C#CC(C=O)CC=C
Reaction energy: -14.0 ± 0.3 kcal/mol
Barrier: 30.6 ± 0.3 kcal/mol

Reactant: C#C/C=C\OCC=C
Product: C#CC=C=O.C=CC
Reaction energy: 5.6 ± 0.3 kcal/mol
Barrier: 48.7 ± 0.3 kcal/mol

Reactant: C#C/C=C\OCC=C
Product: C=CCC=C=CC=O
Reaction energy: -20.5 ± 0.3 kcal/mol
Barrier: 49.8 ± 2.0 kcal/mol

Reactant: C=Cc1cn[nH]n1.FC1N=CNO1
Product: F[C@H]1ON[C@H]2N3NN=CC3=CCN12
Reaction energy: 13.0 ± 0.9 kcal/mol
Barrier: 39.8 ± 0.9 kcal/mol

Reactant: C=Cc1cn[nH]n1.FC1N=CNO1
Product: FC1=NC(CCc2cn[nH]n2)NO1
Reaction energy: -20.4 ± 0.9 kcal/mol
Barrier: 44.9 ± 1.0 kcal/mol

Reactant: C=Cc1cn[nH]n1.FC1N=CNO1
Product: C[C@H](c1cn[nH]n1)[C@@H]1N=C(F)ON1
Reaction energy: -22.9 ± 0.9 kcal/mol
Barrier: 46.9 ± 0.9 kcal/mol

Reactant: C=Cc1cn[nH]n1.FC1N=CNO1
Product: FC1N=C(C/C=C2/C=NNN2)NO1
Reaction energy: 2.8 ± 0.9 kcal/mol
Barrier: 55.7 ± 0.9 kcal/mol

Reactant: C=Cc1cn[nH]n1.FC1N=CNO1
Product: FC1(C/C=C2/C=NNN2)N=CNO1
Reaction energy: 3.1 ± 0.9 kcal/mol
Barrier: 65.3 ± 0.9 kcal/mol

Reactant: C=Cc1cn[nH]n1.FC1N=CNO1
Product: C=C[C@H]1C=NNN1[C@@H]1N=C(F)ON1
Reaction energy: 25.5 ± 0.9 kcal/mol
Barrier: 70.5 ± 0.9 kcal/mol

Reactant: CCOCC(O)([SiH2]CC)PO
Product: CCOCC1([SiH2]CC)O[PH2]1O
Reaction energy: 19.5 ± 0.8 kcal/mol
Barrier: 47.6 ± 0.8 kcal/mol

Reactant: CCOCC(O)([SiH2]CC)PO
Product: CCOC/C([SiH2]CC)=P\O.O
Reaction energy: -2.3 ± 0.8 kcal/mol
Barrier: 55.0 ± 0.8 kcal/mol

Reactant: CCOCC(O)([SiH2]CC)PO
Product: CCOC/C(O)=P/O.CC[SiH3]
Reaction energy: 21.2 ± 0.8 kcal/mol
Barrier: 61.1 ± 0.8 kcal/mol

Reactant: CCOCC(O)([SiH2]CC)PO
Product: CCOC/C(=[SiH]\CC)PO.O
Reaction energy: 22.3 ± 0.8 kcal/mol
Barrier: 70.5 ± 0.8 kcal/mol

Reactant: CCOCC(O)([SiH2]CC)PO
Product: C=C.CC[SiH2]C(O)(CO)PO
Reaction energy: 18.4 ± 0.8 kcal/mol
Barrier: 73.9 ± 0.8 kcal/mol

Reactant: CC1=CNCCN1C#N
Product: C/C(C=N)=N\C#N.C=C
Reaction energy: 28.1 ± 0.7 kcal/mol
Barrier: 58.0 ± 0.6 kcal/mol

Reactant: CC1=CNCCN1C#N
Product: C=C=CNCCN=C=N
Reaction energy: 37.9 ± 0.6 kcal/mol
Barrier: 72.4 ± 0.7 kcal/mol

Reactant: CC1=CNCCN1C#N
Product: C#N.CC1=NCCN=C1
Reaction energy: 14.9 ± 0.6 kcal/mol
Barrier: 73.5 ± 0.6 kcal/mol

Reactant: CC1=CNCCN1C#N
Product: C=CNC/C(C)=N/C#N
Reaction energy: 11.0 ± 0.6 kcal/mol
Barrier: 80.9 ± 0.7 kcal/mol

Reactant: CC1=CNCCN1C#N
Product: C=CN(C#N)C(C)C=N
Reaction energy: 14.7 ± 0.6 kcal/mol
Barrier: 86.3 ± 0.7 kcal/mol

Reactant: CC1=CNCCN1C#N
Product: C=C=CNCCNC#N
Reaction energy: 34.5 ± 0.6 kcal/mol
Barrier: 94.9 ± 0.7 kcal/mol

Reactant: CC1=CNCCN1C#N
Product: C=N/C=C(/C)N(C)C#N
Reaction energy: 17.9 ± 0.6 kcal/mol
Barrier: 105.9 ± 0.6 kcal/mol

Reactant: CNOC1(COOC)CC1
Product: C=O.CNOC1(CO)CC1
Reaction energy: -47.0 ± 0.7 kcal/mol
Barrier: 40.7 ± 2.1 kcal/mol

Reactant: CNOC1(COOC)CC1
Product: CNCCC(=O)COOC
Reaction energy: -52.7 ± 0.7 kcal/mol
Barrier: 46.3 ± 2.1 kcal/mol

Reactant: CNOC1(COOC)CC1
Product: C=N.COOCC1(O)CC1
Reaction energy: -18.9 ± 0.7 kcal/mol
Barrier: 49.6 ± 2.1 kcal/mol

Reactant: FC1(SC#CCl)CCN1
Product: FC1=NCC1.S=C=CCl
Reaction energy: 4.2 ± 0.6 kcal/mol
Barrier: 28.1 ± 0.6 kcal/mol

Reactant: FC1(SC#CCl)CCN1
Product: FC1=NCC1.SC#CCl
Reaction energy: 20.1 ± 0.6 kcal/mol
Barrier: 38.7 ± 0.7 kcal/mol

Reactant: FC1(SC#CCl)CCN1
Product: ClC#CSC1=NCC1.F
Reaction energy: 13.1 ± 0.7 kcal/mol
Barrier: 39.8 ± 0.6 kcal/mol

Reactant: FC1(SC#CCl)CCN1
Product: FC1=CCN1.S=C=CCl
Reaction energy: 18.1 ± 0.6 kcal/mol
Barrier: 44.4 ± 0.7 kcal/mol

Reactant: FC1(SC#CCl)CCN1
Product: CC/N=C(\F)SC#CCl
Reaction energy: -5.6 ± 0.6 kcal/mol
Barrier: 118.9 ± 0.7 kcal/mol

Reactant: C=C(CC)CC(O)PC
Product: C=C(C)CC.CPC=O
Reaction energy: 13.6 ± 0.6 kcal/mol
Barrier: 41.0 ± 0.6 kcal/mol

Reactant: C=C(CC)CC(O)PC
Product: C/P=C/O.C=C(C)CC
Reaction energy: 18.9 ± 0.6 kcal/mol
Barrier: 47.7 ± 0.6 kcal/mol

Reactant: C=C(CC)CC(O)PC
Product: C=C(CC)C/C=P/C.O
Reaction energy: 10.5 ± 0.6 kcal/mol
Barrier: 57.2 ± 0.6 kcal/mol

Reactant: C=C(CC)CC(O)PC
Product: C=C(CC)C/C=P\C.O
Reaction energy: 10.8 ± 0.6 kcal/mol
Barrier: 58.0 ± 0.6 kcal/mol

Reactant: C=C(CC)CC(O)PC
Product: C=C(/C=C/PC)CC.O
Reaction energy: 7.3 ± 0.6 kcal/mol
Barrier: 66.9 ± 0.6 kcal/mol

Reactant: C=C(CC)CC(O)PC
Product: CC[C@H]1CO[C@H](PC)C1
Reaction energy: -7.7 ± 0.6 kcal/mol
Barrier: 78.9 ± 0.6 kcal/mol